Calculated relative energies of isomers, kcal/mol (electronic energies, gas phase; best shapes found; ±0.6 kcal/mol)

isomer,energy
CC1=C(C)[C@@H](C)CCO[C@H]1F,0
C/C(=C/F)[C@@H](C)[C@@H](C)CC=O,5
CC(=C/F)/C(C)=C(/C)CCO,12

---

isomer,energy
CC(=O)[C@@H]1C(=O)S[C@@H]1C,0
CC(=O)C(=C=O)C(C)S,11
CC(=O)[C@@H]1C(=O)C[C@@H]1S,16
C[C@@H]1S[C@](C)(O)C1=C=O,26
C=C(O)C(=C=O)C(C)S,27
CC(S)/C(C=O)=C1/CO1,47

---

isomer,energy
CC1=CC(=O)C(C)N1,0
C=C1NC(C)=CC1O,21
CC(=N)/C=C\C(C)=O,22
CC1=C[C@@H]2O[C@]2(C)N1,29

---

isomer,energy
C[C@H](C#N)[C@H]1C[C@H]1PO,0
CC1C(=N)C/C1=C\PO,15
C[C@@H]1C(=N)[C@]1(C)/C=P/O,26
C[C@@H]1C(=N)[C@]1(C)/C=[PH+]/[O-],35
CCC(=N)C1=CC1PO,40
C[C@@H]1C(=N)[C@@]12C[C@H]2PO,43